Calculated reaction path (gas phase, electronic energies; ±0.6 kcal/mol)

CN(C)/C(CN)=N\O → CN(C)C1(NO)CN1

19
reactant, positions in Å
C -0.06 -0.34 0.41
C -1.17 -1.22 -0.15
N 0.17 -0.49 1.66
O 1.30 0.26 2.08
N 0.60 0.50 -0.45
C 0.95 1.85 -0.03
C 0.40 0.37 -1.88
N -1.91 -2.01 0.82
H -1.88 -0.58 -0.69
H -0.75 -1.90 -0.89
H 1.38 -0.02 3.00
H 0.57 2.55 -0.78
H 0.49 2.08 0.92
H 2.03 1.98 0.06
H -0.52 0.86 -2.23
H 1.24 0.84 -2.39
H 0.37 -0.67 -2.18
H -1.25 -2.60 1.32
H -2.28 -1.40 1.53

19
transition state, 55.5 kcal/mol above the reactant
C -0.11 -0.51 0.19
C -0.96 -1.61 -0.37
N 0.22 -0.66 1.51
O 1.66 -0.53 1.68
N 0.16 0.65 -0.40
C 0.59 1.82 0.35
C 0.15 0.78 -1.84
N -1.70 -2.04 0.79
H -1.56 -1.24 -1.21
H -0.32 -2.41 -0.76
H 1.73 -0.04 2.50
H 0.20 2.70 -0.15
H 0.20 1.75 1.36
H 1.68 1.87 0.38
H -0.55 1.57 -2.14
H 1.14 1.04 -2.19
H -0.15 -0.16 -2.30
H -0.23 -1.57 1.79
H -2.44 -1.36 0.93

19
product, 20.8 kcal/mol relative to the reactant
C -0.26 -0.60 0.27
C -0.85 -1.75 -0.43
N 0.91 -0.77 1.09
O 1.99 -1.21 0.23
N -0.49 0.69 -0.30
C -0.51 1.74 0.71
C 0.45 1.02 -1.37
N -1.41 -1.27 0.86
H -1.41 -1.55 -1.33
H -0.36 -2.71 -0.37
H 2.69 -0.59 0.44
H -0.83 2.67 0.24
H -1.23 1.48 1.49
H 0.47 1.89 1.18
H 0.10 1.91 -1.88
H 1.46 1.21 -1.00
H 0.50 0.19 -2.07
H 0.73 -1.56 1.69
H -2.23 -0.70 0.65

Changing bonds at start, saddle and product (Å; atoms numbered as listed): N8–H18 1.01, 1.84, 2.32; C1–N8 2.52, 2.29, 1.45; N3–H18 2.57, 1.05, 1.01


COCC/C(C)=N\O → COCC/C(C)=[NH+]\[O-] ([1,2] hydrogen shift)

19
reactant, positions in Å
C -1.19 -0.34 -0.80
C -0.02 -0.63 0.10
N -2.13 0.48 -0.51
O -1.93 1.07 0.75
C -1.28 -1.02 -2.13
C 1.06 0.43 -0.10
O 2.23 0.16 0.64
C 2.09 0.46 2.01
H -0.35 -0.63 1.13
H 0.39 -1.60 -0.15
H -2.70 1.64 0.83
H -2.15 -0.67 -2.67
H -1.34 -2.10 -2.00
H -0.38 -0.81 -2.71
H 0.66 1.42 0.16
H 1.37 0.45 -1.15
H 1.77 1.50 2.15
H 1.37 -0.20 2.50
H 3.06 0.32 2.47

19
transition state, 55.0 kcal/mol above the reactant
C -1.18 -0.32 -0.73
C 0.02 -0.65 0.10
N -2.03 0.52 -0.26
O -1.88 1.13 1.01
C -1.40 -0.89 -2.09
C 1.11 0.40 -0.10
O 2.27 0.12 0.64
C 2.13 0.44 2.02
H -0.29 -0.67 1.14
H 0.40 -1.63 -0.19
H -2.78 1.28 0.09
H -2.29 -0.48 -2.55
H -1.50 -1.98 -2.02
H -0.54 -0.69 -2.72
H 0.71 1.39 0.17
H 1.42 0.43 -1.14
H 1.83 1.48 2.15
H 1.40 -0.21 2.51
H 3.10 0.28 2.48

19
product, 10.4 kcal/mol relative to the reactant
C -1.17 -0.27 -0.65
C 0.05 -0.67 0.09
N -1.95 0.62 -0.09
O -1.78 1.17 1.05
C -1.52 -0.78 -2.01
C 1.15 0.39 -0.08
O 2.31 0.09 0.67
C 2.17 0.40 2.04
H -0.21 -0.75 1.14
H 0.41 -1.63 -0.28
H -2.79 0.90 -0.60
H -2.43 -0.33 -2.38
H -1.66 -1.86 -1.98
H -0.72 -0.58 -2.72
H 0.74 1.36 0.22
H 1.46 0.44 -1.12
H 1.86 1.44 2.17
H 1.44 -0.24 2.54
H 3.14 0.25 2.49

Bond lengths, start to saddle to product (Å; atoms in order): O4–H11 0.96, 1.30, 1.96; N3–H11 1.86, 1.13, 1.02